Calculated reactions, lowest barriers found (electronic energies, gas phase; products apart; closed-shell steps only)

reaction, barrier, reaction energy (kcal/mol)
C=C=N[C]C1=CC1C>>CC1=C=C1.[C-]#[N+]C=C  43.4 ± 0.6  +2.5 ± 0.6
C=C=N[C]C1=CC1C>>C=CC=C=C=NC=C  45.9 ± 2.1  -56.7 ± 0.6
C=C=N[C]C1=CC1C>>C=C=N[C]/C=C\C=C  70.4 ± 0.7  -34.1 ± 0.6
CC1=CCOC(C)(F)O1>>C=CC(C)=O.CC(=O)F  33.2 ± 0.6  +7.3 ± 0.6
CC1=CCOC(C)(F)O1>>C=C1OCC=C(C)O1.F  51.4 ± 0.6  +29.3 ± 0.6
CC1=CCOC(C)(F)O1>>CC(=O)OC/C=C(/C)F  64.5 ± 0.7  0.0 ± 0.6
CC1=CCOC(C)(F)O1>>C=C=CCOC(C)(O)F  85.6 ± 0.7  +30.9 ± 0.6
CSN1NC1=C=C=O>>CS.O=C=C=C1N=N1  43.5 ± 0.6  +16.6 ± 0.6
CCC1(C)OC=C(C)OC1=N>>C=C(CC)C(=N)OC(C)C=O  56.8 ± 0.8  +5.4 ± 0.8
CCC1(C)OC=C(C)OC1=N>>C/C=C(\C)C(=N)OC(C)C=O  58.0 ± 0.8  +3.0 ± 0.8
CCC1(C)OC=C(C)OC1=N>>CC(=O)C=O.CCC(C)=C=N  65.9 ± 0.8  +32.1 ± 0.8
CCC1(C)OC=C(C)OC1=N>>CCC(C)O/C=C(/C)OC#N  107.3 ± 0.8  +26.0 ± 0.8
CCN(C/C(Br)=C/N)NC>>C=C(Br)CN.CC/N=N\C  55.9 ± 0.7  +22.6 ± 0.7
CCN(C/C(Br)=C/N)NC>>CCN(CC(Br)C=[NH2+])[N-]C  65.4 ± 2.1  +41.9 ± 2.1
CCN(C/C(Br)=C/N)NC>>C=N.CCNC/C(Br)=C/N  71.1 ± 0.7  -1.6 ± 0.7
CCN(C/C(Br)=C/N)NC>>C=C(Br)C=N.CCNNC  75.2 ± 0.8  +20.9 ± 0.7
C#C/C(=C(/[O-])F)[S+]1NC(=O)C1Br>>C=C=C(C(=O)F)S12#[N+]C1([O-])C2Br  34.1 ± 0.9  +3.0 ± 0.8
COCC(C)(C)OCF>>C=C(C)COC.OCF  63.6 ± 0.6  +21.1 ± 0.6
COCC(C)(C)OCF>>COC=C(C)C.OCF  64.0 ± 0.6  +17.7 ± 0.6
COCC(C)(C)OCF>>COCC(C)C.O=CF  87.5 ± 2.1  -0.8 ± 0.6
COCC(C)(C)OCF>>CCC(C)(CO)OCF  111.2 ± 0.7  -10.7 ± 0.6
C=C1C(C)=C(Br)C(=C)[C@H]2S[C@H]12>>C=c1cc(S)c(=C)c(Br)c1C  23.6 ± 2.2  -39.5 ± 0.8
C=C1C(C)=C(Br)C(=C)[C@H]2S[C@H]12>>C=c1cc(S)c(=C)c(C)c1Br  23.9 ± 2.2  -39.6 ± 0.8
C=C1C(C)=C(Br)C(=C)[C@H]2S[C@H]12>>C=C1C(C)=C(Br)[C@]2(C)[C@@H]3S[C@]132  79.5 ± 2.2  -3.2 ± 0.8